Isomers, calculated energies in kcal/mol (gas phase, no zero-point energy; best shapes found)

O=C(O)CC(C(=S)Cl)C(O)O  0.0
O=C1C[C@@H](C(O)O)[C@H](Cl)SO1  11.0 ± 0.8
O[C@@H]1O[C@@]2(O)C[C@@H]1[C@H](Cl)SO2  15.0 ± 0.8

---

C=CCCOCC(C)=O  0.0
C1CCC2(COC1)CO2  5.3 ± 0.4
C=CCCO/C=C/CO  14.6 ± 0.4
C=CCCO/C=C\CO  15.1 ± 0.4
C=C[C@@H](C)OC[C@H]1CO1  25.6 ± 0.4
C=CCCOCC1CO1  28.5 ± 0.4
C=CCCOC/C=[O+]\[CH2-]  71.8 ± 0.4

---

NC1=C(F)CN=C1  0.0
[NH-]C1=C(F)C[NH+]=C1  40.8 ± 2.1
FC1=C2NC2NC1  72.0 ± 0.5

---

N[C@@H]1CC(=O)S[C@@H]1N  0.0
N=CC(N)CC(=O)S  19.0 ± 0.6
N[C@@H]1C=C(O)S[C@@H]1N  19.2 ± 0.6
C=C(O)SC(N)C=N  32.8 ± 0.6